Loss of acetone, calculated (electronic energies, gas phase; products apart; closed-shell steps only; ±0.5 kcal/mol)

(reaction energy, barrier; kcal/mol)
- C=C(C)OC(C)=C=C1CC1 → C=C=C=C1CC1.CC(C)=O: 11.8, 54.2
- CC(=O)CB(O)O → CC(C)=O.O=BO: 30.5, 73.2
- CC(=O)CP(C)C → C=PC.CC(C)=O: 30.7, 81.2
- CC(=O)CC(=O)CC(C)C → CC(C)=O.CC(C)C=C=O: 28.1, 88.3
- CC(=O)C[Si](C)(C)C → C=[Si](C)C.CC(C)=O: 55.1, 90.8
- C=C(S)CC(C)(N)C(C)(C)O → C=C(S)CC(C)N.CC(C)=O: 11.2, 90.9